Isomers by computed energy, kcal/mol (gas phase, no zero-point energy; best shapes found)

C=C1CC(N)OC=N1 < C=C(/C=C/N)NC=O < CC(/C=C/N)=N/C=O < C=C1N=COC1CN < C=C(/C=C/N)/N=C/O < NC1C=C(NC=O)C1 < N[C@@H]1C=C2CO[C@H]1N2
0, 1 ± 1, 2 ± 1, 7 ± 1, 10 ± 1, 13 ± 1, 69 ± 1

---

CC/N=C1/CC(O)SS1 < CCN(O)C(=S)CC=S < CCN(O)/C(S)=C\C=S < CC[N+](=O)C(=S)CC[S-]
0, 42 ± 1, 56 ± 1, 75 ± 2

---

CCC(=O)C#N < C/C=C(/O)C#N < C=C(C#N)OC
0, 6 ± 1, 18 ± 1

---

CCC[C@@H]1CCO[C@H]1BO < CCC/C(=C\BO)CCO < OBCC1(CCO)CCC1 ≈ CCCC1(CBO)CCO1
0, 1 ± 1, 11 ± 1, 11 ± 1